Easiest reactions found, calculated (electronic energies, gas phase; relative to the pair in contact; products in contact; closed-shell steps only; from a machine-learned potential)

From C=[N+]([O-])[O-].CC(C)CF

| product | barrier (kcal/mol) | reaction energy (kcal/mol) |
|---|---|---|
| CC(C)CC[N+](=O)[O-].[F-] | 32.3 ± 0.6 | -14.0 ± 0.6 |
| C=C(C)C.C=[N+]([O-])[O-].F | 40.9 ± 0.6 | -9.8 ± 0.6 |
| C=CC.CC[N+](=O)[O-].[F-] | 92.3 ± 0.7 | 2.4 ± 0.6 |

---

From C=[N+](C)C.F.N

| product | barrier (kcal/mol) | reaction energy (kcal/mol) |
|---|---|---|
| C.F.[C-]#[N+]C.[NH4+] | 107.7 ± 2.0 | 17.3 ± 0.4 |

---

From C=C(C)CN=C=S.C=[N+]([O-])[O-]

| product | barrier (kcal/mol) | reaction energy (kcal/mol) |
|---|---|---|
| C=C(C)CO[N+](=C)[O-].N#C[S-] | 28.2 ± 0.8 | -6.8 ± 0.8 |
| C=C(C)CN=C=S=O.C=N[O-] | 56.5 ± 0.8 | 46.1 ± 2.2 |